Calculated relative energies of isomers, kJ/mol (gas phase, no zero-point energy; best shapes found; from a machine-learned potential)

isomer,energy
CC1=NC(C)C=C(Cl)C1=O,0
C/C=C/C(Cl)=C(\C#N)OC,110 ± 3
C/C=C\C(Cl)=C(/C#N)OC,123 ± 3
COc1[c-][nH+]c(C)cc1Cl,138 ± 3
COC1=C=NC(C)C=C1Cl,303 ± 3
COC1=C(Cl)CC(C)=N[C]1,308 ± 3
COC1C#[N+][C-](C)C=C1Cl,338 ± 9
COC1=C(Cl)[C@@H]2C1=N[C@@H]2C,380 ± 3

---

isomer,energy
C=CC(=P)C=S,0
C=C1PC1C=S,35 ± 2
C=C1[C@@H]2[C@@H](S)P12,42 ± 2
C#CP/C=C/S,61 ± 2
C=C1P/C1=C\S,68 ± 2

---

isomer,energy
CC1=[NH+]CN(C)CO1,0
C=[N+](C)CNC(C)=O,4 ± 2
C=[N+](C)C/N=C(\C)O,48 ± 2
C=NC/[NH+]=C(/C)OC,74 ± 2

---

isomer,energy
C=[N+](C)Cc1ccc(Cl)cc1,0
CN1CC2=C[CH+]C(Cl)=CC2C1,142 ± 3
C=[N+](C)CC1C=C=CC=C1Cl,316 ± 3